Computed activation energies (gas phase, no zero-point energy; ±3 kJ/mol)

Reactions of CC(C)=CC(C)(O)NP
1. CC(=O)C=C(C)C.NP; Ea = 175 kJ/mol
2. C=C(O)C=C(C)C.NP; Ea = 307 kJ/mol
3. CC(C)[C@H]1N(P)[C@@]1(C)O; Ea = 315 kJ/mol
4. C.CC(C)=C/C(O)=N\P; Ea = 409 kJ/mol  (loss of methane)


Reactions of C[C@H](S)O[C@@H]1COCN1
1. CC=S.OC1COCN1; Ea = 174 kJ/mol
2. C1=NCOC1.CC(O)S; Ea = 215 kJ/mol
3. C=COC1COCN1.S; Ea = 256 kJ/mol  (loss of hydrogen sulfide)
4. C=N[C@@H](CO)O[C@H](C)S; Ea = 281 kJ/mol
5. C=CS.OC1COCN1; Ea = 309 kJ/mol
6. C=C(NCO)OC(C)S; Ea = 403 kJ/mol